Calculated reactions and barriers (electronic energies, gas phase; products apart, ions in contact; closed-shell steps only; machine-learned potential)

CC(C)(C)[CH2:1][CH:2](Br)[N+:3](=O)[O-:4]>>CC(C)(C)/[CH:1]=[CH:2]/Br.O=[N:3][OH:4]
broken C1–H5, C2–N3; formed O4–H5
barrier 49.0 ± 0.7 kcal/mol; energy change 15.1 ± 0.7 kcal/mol

CC(C)(C)[CH2:1][CH:2](Br)[N+:3](=O)[O-:4]>>CC(C)(C)/[CH:1]=[CH:2]\Br.O=[N:3][OH:4]
broken C1–H5, C2–N3; formed O4–H5
barrier 51.5 ± 0.7 kcal/mol; energy change 17.6 ± 0.7 kcal/mol

CC(C)(C)C[CH:1](Br)[N+:2]([O-])=[O:3]>>CC(C)(C)C[CH:1](Br)[O:3][N:2]=O
broken C1–N2; formed C1–O3
barrier 63.5 ± 0.7 kcal/mol; energy change -2.1 ± 0.7 kcal/mol

CC(C)(CC(Br)[N+](=[O:2])[O-:3])[CH3:1]>>CC1(C)CC(Br)N([OH:3])[O:2][CH2:1]1
broken C1–H4; formed C1–O2, O3–H4
barrier 64.8 ± 2.1 kcal/mol; energy change 4.0 ± 0.7 kcal/mol

CC(C)(C)C[CH:1](Br)[N+](=O)[O-:2]>>CC(C)(C)C/[C:1](Br)=[N+](\[O-])[OH:2]
broken C1–H3; formed O2–H3
barrier 65.8 ± 0.7 kcal/mol; energy change 12.0 ± 0.7 kcal/mol

CC(C)(C)[CH2:1][CH:2]([N+](=O)[O-])[Br:3]>>CC(C)(C)/[CH:1]=[CH:2]/[N+](=O)[O-].[BrH:3]
broken C1–H4, C2–Br3; formed Br3–H4
barrier 74.5 ± 2.1 kcal/mol; energy change 15.3 ± 0.7 kcal/mol


CO[C@@:5]1([O-])[O:1]C[CH2:2]C[C@H:3]1[Cl:4]>>CO[C:5](=O)[C@@H:3]1C[C@H:2]1C[OH:1].[Cl-:4]
broken O1–C5, C2–H6, C3–Cl4; formed O1–H6, C2–C3
barrier 58.1 ± 0.7 kcal/mol; energy change -16.4 ± 0.7 kcal/mol

CO[C@:3]1([O-])[C@H](Cl)CC[CH2:2][O:1]1>>CO[C:3](=O)C(Cl)CC[CH-:2][OH:1]
broken O1–C3, C2–H4; formed O1–H4
barrier 74.1 ± 0.7 kcal/mol; energy change 52.4 ± 0.7 kcal/mol